Isomers by computed energy, kcal/mol (gas phase, electronic energies; best shapes found; machine-learned potential, ±0.7 kcal/mol)

C/N=C(\C)C(F)SC#N  0.0
C=C1C(F)C(S)=NN1C  13.7
CC1=[N+](C)N=C([S-])C1F  17.8
C/C(=C\F)N(C)N=C=S  27.6